Calculated reactions, lowest barriers found (gas phase, electronic energies; products apart; closed-shell steps only; machine-learned potential)

reaction, barrier, reaction energy (eV)
C/C(=N\CO)[C@H]1C[C@H](C)CO1 -> C/C(=C/CC(C)C=O)NCO | 2.42 ± 0.03 | -0.01 ± 0.03
C/C(=N\CO)[C@H]1C[C@H](C)CO1 -> C=NC(=C)[C@H]1C[C@H](C)CO1.O | 2.52 ± 0.03 | 0.73 ± 0.03
CCC1CNC/C1=N\C -> CCC1=C([N-]C)C[NH2+]C1 | 2.83 ± 0.03 | 2.16 ± 0.03
CCC1CNC/C1=N\C -> CCC1=C(NC)CNC1 | 3.32 ± 0.03 | 0.20 ± 0.03
CCC1CNC/C1=N\C -> C=NC/C(=C/CC)NC | 3.38 ± 0.09 | 0.80 ± 0.03
CCC1CNC/C1=N\C -> CC[C@H]1CN2C[C@@]12NC | 4.08 ± 0.03 | 1.39 ± 0.03
C/C(=[NH+]/C=C/CCl)O[B-](F)(F)F -> CC(F)(N/C=C/CCl)OB(F)F | 1.50 ± 0.04 | 1.13 ± 0.04
C[C@]1(OS)CC[C@H]1N -> C[C@]1(O)CC[C@H]1[NH2+][S-] | 2.26 ± 0.02 | -0.11 ± 0.03
C[C@]1(OS)CC[C@H]1N -> CC1(OS)C=CC1.N | 3.10 ± 0.03 | 0.97 ± 0.02